Lowest calculated barriers found (gas phase, no zero-point energy; reactants and products apart; closed-shell steps only; ±0.6 kcal/mol)

CON1C=CC1.F/C=C/C1CC1
1. CO[N+]12C[CH-]C1C(C1CC1)C2F; ΔE +40 kcal/mol; barrier 55 kcal/mol

* * *

C=CSC(N)=C=C=O
1. NC#CC(=O)CC=S; ΔE +11 kcal/mol; barrier 32 kcal/mol
2. C=CSC(=N)C=C=O; ΔE -7 kcal/mol; barrier 43 kcal/mol
3. C/C=[S+]\C(=N)C#C[O-]; ΔE +36 kcal/mol; barrier 49 kcal/mol
4. C#C.NC(=S)C=C=O; ΔE +18 kcal/mol; barrier 51 kcal/mol
5. C=CS.N=C=C=C=O; ΔE +21 kcal/mol; barrier 58 kcal/mol
6. Nc1cc(=O)ccs1; ΔE -40 kcal/mol; barrier 61 kcal/mol

* * *

S=C(Br)N1CCNC1
1. S=C=NCCNCBr; ΔE -1 kcal/mol; barrier 36 kcal/mol
2. C=CNC/N=C(\S)Br; ΔE +23 kcal/mol; barrier 68 kcal/mol
3. S=C(Br)N1[CH-]C[NH2+]C1; ΔE +66 kcal/mol; barrier 76 kcal/mol
4. SC1(Br)N2CCN1C2; ΔE +46 kcal/mol; barrier 79 kcal/mol
5. C=NCN(C)C(=S)Br; ΔE +17 kcal/mol; barrier 112 kcal/mol